Calculated reactions (electronic energies, gas phase; products apart; ±0.6 kcal/mol)

reactant: CC(=[O:1])[S:2][C:3](N)(O)[OH:4]
product: CC([OH:1])=[S:2].N[C:3](O)=[O:4]
bonds: broken S2-C3, O4-H5; formed O1-H5
reaction energy: -7 kcal/mol
barrier: 6 kcal/mol

reactant: CC(=O)S[C:1](N)([OH:2])[OH:3]
product: CC(=O)S[C:1](N)=[O:3].[OH2:2]
bonds: broken C1-O2, O3-H4; formed O2-H4
reaction energy: -1 kcal/mol
barrier: 41 kcal/mol